Isomers, calculated energies in kcal/mol (gas phase, no zero-point energy; best shapes found; ±0.5 kcal/mol)

isomer,energy
CC(=O)/C=C/C(S)C=O,0
C/C(O)=C/[C@@H]1S[C@H]1C=O,3
CC(=O)/C=C/[C@@H]1S[C@@H]1O,4
CC(O)=C=CC(S)C=O,25
C/C(O)=C/[C@@H]1C(=O)[C@H]1S,26

---

isomer,energy
COCOCc1ccco1,0
COCO/C=C/C=C\C=O,11
CO[C@@H]1OC[C@@]12CC=CO2,16
CO[C@@H]1OC[C@]12C=CCO2,16
COCO/C=C1\C=CCO1,17
COCOCC=C=CC=O,31